Lowest calculated barriers found (gas phase, electronic energies; relative to separate molecules; products apart, ions in contact; closed-shell steps only)

CC(=S)C(C)(F)CCl
→ C=C(S)C(C)(F)CCl: activation energy 58.0 ± 0.6 kcal/mol; ΔE 5.0 ± 0.6 kcal/mol
→ CC(=S)/C(C)=C/Cl.F: activation energy 62.0 ± 0.6 kcal/mol; ΔE 11.2 ± 0.6 kcal/mol  (loss of hydrogen fluoride)
→ C=C(CCl)C(C)=S.F: activation energy 62.0 ± 0.6 kcal/mol; ΔE 14.2 ± 0.6 kcal/mol  (loss of hydrogen fluoride)
→ CC(=S)/C(C)=C\Cl.F: activation energy 69.0 ± 0.6 kcal/mol; ΔE 15.5 ± 0.6 kcal/mol  (loss of hydrogen fluoride)
→ C[C@@]1(S)C[C@]1(F)CCl: activation energy 72.3 ± 2.1 kcal/mol; ΔE 14.8 ± 0.6 kcal/mol
→ CCC(F)(Cl)C(C)=S: activation energy 79.0 ± 0.6 kcal/mol; ΔE 1.6 ± 0.6 kcal/mol

* * *

CNNCCN.N=NC1=CC1
→ [CH2-]/C(=C\[NH+](C)NCCN)N=N: activation energy 38.1 ± 0.8 kcal/mol; ΔE -5.8 ± 0.8 kcal/mol
→ C=[NH+]NCCN.N[N-]C1=CC1: activation energy 43.6 ± 2.1 kcal/mol; ΔE 34.8 ± 2.1 kcal/mol  (hydrogen transfer between molecules)

* * *

C/C=C(/N)N=S.O=NC1(Br)C=N1
→ C[C@@H]1C(N)=NS[C@H]2N1[C@@]2(Br)N=O: activation energy 8.6 ± 2.2 kcal/mol; ΔE -62.2 ± 2.2 kcal/mol  ([4+2] cycloaddition)
→ C[C@@H]1C(N)=NSN2[C@@H]1[C@]2(Br)N=O: activation energy 9.7 ± 2.2 kcal/mol; ΔE -61.4 ± 2.2 kcal/mol  ([4+2] cycloaddition)

* * *

NP[C@@H]1CCC[C@H]1N
→ N.NPC1=CCCC1: activation energy 62.2 ± 0.6 kcal/mol; ΔE 11.7 ± 0.6 kcal/mol  (loss of ammonia)
→ N.NPC1C=CCC1: activation energy 72.2 ± 0.6 kcal/mol; ΔE 13.3 ± 0.6 kcal/mol  (loss of ammonia)
→ N=CCCCCPN: activation energy 94.4 ± 0.6 kcal/mol; ΔE 11.1 ± 0.6 kcal/mol
→ CCCC(C=N)PN: activation energy 97.5 ± 0.6 kcal/mol; ΔE 9.5 ± 0.6 kcal/mol

* * *

CC1=C(O[C@@H](C)F)[C@@H]1C
→ C=CF.C[C@@H]1C(=O)[C@@H]1C: activation energy 54.1 ± 0.7 kcal/mol; ΔE 7.5 ± 0.6 kcal/mol
→ C=COC1=C(C)C1C.F: activation energy 59.8 ± 0.6 kcal/mol; ΔE 22.1 ± 0.6 kcal/mol  (loss of hydrogen fluoride)
→ C=C=C(CC)OC(C)F: activation energy 69.8 ± 2.1 kcal/mol; ΔE -17.4 ± 0.6 kcal/mol
→ C=CF.CC1=C(O)C1C: activation energy 74.8 ± 0.6 kcal/mol; ΔE 26.4 ± 0.6 kcal/mol
→ C.C=C1C=C1OC(C)F: activation energy 88.0 ± 0.6 kcal/mol; ΔE 25.6 ± 0.6 kcal/mol  (loss of methane)

* * *

C=C1NCPS1.C=C=C=CF
→ C=C(/C=C\F)CC1=NCPS1: activation energy 17.8 ± 0.8 kcal/mol; ΔE -61.2 ± 0.8 kcal/mol  (addition)
→ C=C=C(CF)CC1=NCPS1: activation energy 20.2 ± 0.8 kcal/mol; ΔE -47.6 ± 0.8 kcal/mol  (addition)
→ CC(=C=CF)CC1=NCPS1: activation energy 21.7 ± 0.8 kcal/mol; ΔE -46.2 ± 0.8 kcal/mol  (addition)
→ C=C1NCP(C(C)=C=CF)S1: activation energy 22.1 ± 2.2 kcal/mol; ΔE -39.2 ± 0.8 kcal/mol  (addition)
→ C=C1SPCN1C(F)C#CC: activation energy 31.1 ± 0.8 kcal/mol; ΔE -36.0 ± 0.8 kcal/mol  (addition)
→ C#C/C(=C/F)C1(C)NCPS1: activation energy 34.1 ± 0.8 kcal/mol; ΔE -34.1 ± 0.8 kcal/mol  (addition)
→ C=C1SPCN1CC#CCF: activation energy 36.0 ± 0.8 kcal/mol; ΔE -28.5 ± 0.8 kcal/mol  (addition)